Calculated start, saddle point and product (electronic energies, gas phase; machine-learned potential, ±0.6 kcal/mol)

CCC(C)N(C)/C=C/N → C/C=C\C.C/N=C\CN

Start (Å)
C -2.14 -1.39 -0.32
C -1.63 0.04 -0.52
C -0.80 0.63 0.63
C -1.39 0.35 2.00
N 0.63 0.31 0.59
C 1.00 -1.08 0.73
C 1.33 0.99 -0.40
C 2.35 0.53 -1.14
N 3.17 1.34 -1.95
H -2.68 -1.71 -1.21
H -2.82 -1.45 0.52
H -1.33 -2.10 -0.16
H -2.49 0.69 -0.68
H -1.02 0.09 -1.43
H -0.82 1.72 0.50
H -0.84 0.89 2.77
H -1.37 -0.71 2.25
H -2.43 0.67 2.03
H 0.42 -1.54 1.53
H 0.85 -1.66 -0.19
H 2.06 -1.14 1.00
H 1.04 2.04 -0.50
H 2.67 -0.50 -1.08
H 2.80 2.28 -2.05
H 3.31 0.95 -2.87

Saddle point (Å), 58.4 kcal/mol above the start
C -1.72 -1.20 -0.83
C -1.17 0.18 -0.54
C -1.11 0.67 0.78
C -1.49 -0.11 1.99
N 1.21 0.72 1.15
C 1.39 -0.71 1.33
C 1.52 1.18 -0.04
C 1.55 0.41 -1.22
N 1.85 1.05 -2.45
H -1.54 -1.48 -1.87
H -2.79 -1.25 -0.65
H -1.24 -1.96 -0.20
H -1.48 0.93 -1.27
H 0.08 0.18 -0.96
H -1.07 1.74 0.91
H -0.98 0.25 2.87
H -1.29 -1.18 1.88
H -2.57 -0.01 2.16
H 1.09 -1.00 2.33
H 0.83 -1.32 0.61
H 2.45 -0.97 1.21
H 1.46 2.26 -0.16
H 1.87 -0.62 -1.18
H 1.41 1.95 -2.54
H 1.60 0.49 -3.25

Product (Å), 13.5 kcal/mol from the start
C -1.88 -0.75 -1.31
C -1.80 0.70 -0.98
C -1.72 1.25 0.24
C -1.71 0.54 1.56
N 1.75 0.19 1.65
C 1.71 -1.26 1.78
C 1.77 0.66 0.48
C 1.74 -0.11 -0.82
N 1.55 0.80 -1.93
H -1.09 -1.02 -2.01
H -2.83 -0.98 -1.80
H -1.79 -1.39 -0.44
H -1.83 1.38 -1.82
H 0.97 -0.89 -0.74
H -1.67 2.33 0.30
H -0.78 0.74 2.10
H -1.81 -0.54 1.45
H -2.53 0.89 2.18
H 1.94 -1.54 2.80
H 0.70 -1.63 1.55
H 2.41 -1.77 1.11
H 1.81 1.74 0.37
H 2.70 -0.62 -0.94
H 0.62 1.19 -1.90
H 1.64 0.31 -2.81

Bond lengths, start to saddle to product (Å; atoms in order): C2-H14 1.09, 1.32, 3.21; C3-N5 1.47, 2.35, 3.90; C8-H14 3.41, 1.51, 1.10